Easiest reactions found, calculated (gas phase, electronic energies; products apart; closed-shell steps only; from a machine-learned potential, ±0.6 kcal/mol)

Reactions of N[C@H](F)[C@]1(O)[C@@H](Cl)C[C@@]1(F)Cl
- F.N[C@H](F)[C@@]1(O)C(Cl)=C[C@@H]1Cl: activation energy 69 kcal/mol; ΔE = 17 kcal/mol  (loss of hydrogen fluoride)
- Cl.N[C@H](F)[C@@]1(O)C(F)=C[C@@H]1Cl: activation energy 70 kcal/mol; ΔE = 23 kcal/mol  (loss of hydrogen chloride)
- Cl.N[C@H](F)[C@]1(O)C=C[C@@]1(F)Cl: activation energy 74 kcal/mol; ΔE = 26 kcal/mol  (loss of hydrogen chloride)
- N[C@H](F)[C@]1(O)[C@@H](Cl)[C@@]1(F)CCl: activation energy 81 kcal/mol; ΔE = 15 kcal/mol

Reactions of CC1=CC[C@H](O)[C@H]1N
- CC1=CCC=C1N.O: activation energy 70 kcal/mol; ΔE = 4 kcal/mol  (loss of water)
- CC1=CCC(O)=C1.N: activation energy 72 kcal/mol; ΔE = 9 kcal/mol  (loss of ammonia)
- C=C[C@H](C)[C@H](N)C=O: activation energy 72 kcal/mol; ΔE = 12 kcal/mol
- C[C@]12CC[C@H](O)[C@H]1N2: activation energy 77 kcal/mol; ΔE = 9 kcal/mol
- C[C@]12CC[C@H](O1)[C@H]2N: activation energy 78 kcal/mol; ΔE = 15 kcal/mol
- C/C=C(/C)C(N)C=O: activation energy 85 kcal/mol; ΔE = 9 kcal/mol
- C/C(=C/CC=O)CN: activation energy 87 kcal/mol; ΔE = 11 kcal/mol
- C/C(C=N)=C/CCO: activation energy 101 kcal/mol; ΔE = 13 kcal/mol
- C/C=C/CC(O)C=N: activation energy 103 kcal/mol; ΔE = 12 kcal/mol